Calculated barriers (gas phase, no zero-point energy; relative to separate molecules; ±0.03 eV)

**O=COO.[N-]=[N+]=CCc1ccccc1**
* OO[C@H]1ON=N[C@H]1Cc1ccccc1, barrier 0.51 eV  ([3+2] cycloaddition)
* O=CO.[N-]=[N+]=CC[C@]12C=CC=C[C@H]1O2, barrier 1.06 eV
* O=CO.[N-]=[N+]=CCC1=CC=C[C@H]2O[C@@H]12, barrier 1.21 eV

* * *

**O=COO.[N-]=[N+]=C[SiH3]**
* N#N.O=CO.O=C[SiH3], barrier 0.50 eV  (loss of nitrogen)
* OO[C@H]1ON=N[C@H]1[SiH3], barrier 0.84 eV  ([3+2] cycloaddition)
* O=CO.O=N/N=C\[SiH3], barrier 1.26 eV

* * *

**C=[N+]=[N-].Oc1ccccc1**
* OC1=CC=C[C@H]2CN=N[C@@H]12, barrier 1.14 eV  ([3+2] cycloaddition)
* OC1=C[C@H]2N=NC[C@H]2C=C1, barrier 1.20 eV  ([3+2] cycloaddition)
* O[C@]12C=CC=C[C@H]1CN=N2, barrier 1.22 eV  ([3+2] cycloaddition)
* O[C@]12C=CC=C[C@H]1N=NC2, barrier 1.27 eV  ([3+2] cycloaddition)
* C=NN1[C@H]2C=CC=C[C@]21O, barrier 2.01 eV  ([2+1] cycloaddition)

* * *

**Oc1ccccc1.[N-]=[N+]=CN**
* N[C@H]1N=N[C@H]2C=CC=C(O)[C@@H]12, barrier 0.80 eV  ([3+2] cycloaddition)
* N[C@H]1N=N[C@@H]2C(O)=CC=C[C@H]12, barrier 0.80 eV  ([3+2] cycloaddition)
* N[C@H]1N=N[C@H]2C=C(O)C=C[C@@H]12, barrier 0.88 eV  ([3+2] cycloaddition)
* N[C@H]1N=N[C@@H]2C=CC(O)=C[C@H]12, barrier 0.89 eV  ([3+2] cycloaddition)
* N[C@H]1N=N[C@@H]2C=CC=C[C@]12O, barrier 0.92 eV  ([3+2] cycloaddition)